Easiest reactions found, calculated (gas phase, no zero-point energy; reactants and products apart; closed-shell steps only)

**C=NCC(=N)F.CC[C@H]1N[C@@H]1F**
1. C=NCC(=N)N1[C@H](F)[C@H]1CC.F; activation energy 1.36 ± 0.04 eV, ΔE = -0.28 ± 0.04 eV
2. CC[C@@H]1[C@@H](F)N1CNCC(=N)F; activation energy 1.84 ± 0.04 eV, ΔE = -0.80 ± 0.04 eV  (addition)


**C=C/C(OC)=C(/CO)C(C)O**
1. C/C=C(OC)\C(CO)=C(\C)O; activation energy 1.82 ± 0.02 eV, ΔE = -0.41 ± 0.02 eV  ([1,5] hydrogen shift)
2. C/C=C(CO)/C(=C\CO)OC; activation energy 2.22 ± 0.02 eV, ΔE = +0.02 ± 0.02 eV  ([1,5] shift of a group)
3. C=C[C-]([O+]=C)[C@H](CO)[C@H](C)O; activation energy 2.54 ± 0.02 eV, ΔE = +1.78 ± 0.02 eV  ([1,4] hydrogen shift)
4. COC1=C(CO)C(C)OCC1; activation energy 2.69 ± 0.02 eV, ΔE = -0.52 ± 0.02 eV


**C=CSN=O.CS[Si]1(C)CS1**
1. CS[Si@]1(C)CSC[C@H]1SN=O; activation energy 1.77 ± 0.03 eV, ΔE = -1.27 ± 0.03 eV
2. CS[Si](C)=S.O=NSC1CC1; activation energy 2.11 ± 0.09 eV, ΔE = -0.24 ± 0.03 eV
3. CS[Si](C)(/C=C/SN=O)SC; activation energy 2.32 ± 0.04 eV, ΔE = -1.25 ± 0.03 eV


**CO[C@]12C[C@H](CC1=O)O[C@H]2C**
1. CO[C@]1([C@H](C)O)CC=CC1=O; activation energy 2.58 ± 0.02 eV, ΔE = +0.02 ± 0.02 eV
2. COC1=C(C)OC(CC=O)C1; activation energy 2.84 ± 0.02 eV, ΔE = +0.58 ± 0.02 eV
3. C=C[C@@]1(OC)C[C@@H](O)CC1=O; activation energy 2.94 ± 0.02 eV, ΔE = +0.44 ± 0.02 eV
4. CO[C@]1([C@H](C)O)C=CCC1=O; activation energy 3.55 ± 0.02 eV, ΔE = +0.19 ± 0.02 eV
5. CO[C@]12C[C@H](C=C1O)O[C@H]2C; activation energy 3.59 ± 0.02 eV, ΔE = +0.73 ± 0.02 eV  ([1,3] hydrogen shift)
6. COC1(C(C)=O)CCCC1=O; activation energy 3.80 ± 0.09 eV, ΔE = -0.34 ± 0.02 eV
7. COC1=C[C@H](CC=O)O[C@H]1C; activation energy 4.01 ± 0.02 eV, ΔE = +0.49 ± 0.02 eV


**C=C(C)NC**
1. CN=C(C)C; activation energy 2.68 ± 0.02 eV, ΔE = -0.10 ± 0.02 eV  ([1,3] hydrogen shift)
2. [CH-]=C(C)[NH2+]C; activation energy 3.20 ± 0.02 eV, ΔE = +2.99 ± 0.02 eV  ([1,3] hydrogen shift)
3. C=C([CH2-])[NH2+]C; activation energy 3.26 ± 0.02 eV, ΔE = +2.66 ± 0.02 eV  ([1,3] hydrogen shift)


**CN(C)CC(=C=C=O)C=O**
1. CN1CC2=COC(=O)C2C1; activation energy 1.63 ± 0.09 eV, ΔE = -1.80 ± 0.03 eV


**C[C@H]1SC[C@@]1(F)S**
1. CC1SCC1=S.F; activation energy 1.89 ± 0.02 eV, ΔE = +0.41 ± 0.02 eV  (loss of hydrogen fluoride)
2. CCSCC(F)=S; activation energy 3.12 ± 0.02 eV, ΔE = -0.06 ± 0.02 eV
3. CSC(C)C(F)=S; activation energy 3.19 ± 0.02 eV, ΔE = -0.07 ± 0.02 eV


**NOC1(S)CC1=O**
1. C=C(O)C(=S)ON; activation energy 0.60 ± 0.02 eV, ΔE = -1.50 ± 0.02 eV
2. NO.O=C1CC1=S; activation energy 2.01 ± 0.02 eV, ΔE = +1.10 ± 0.02 eV
3. [NH-]OC(=[SH+])CC=O; activation energy 2.06 ± 0.02 eV, ΔE = +0.17 ± 0.02 eV


**C=NC1=C2CC21O**
1. C=NC#CC[C]O; activation energy 1.11 ± 0.02 eV, ΔE = +0.59 ± 0.02 eV
2. C=C=C([C]O)N=C; activation energy 1.39 ± 0.03 eV, ΔE = +0.47 ± 0.02 eV
3. C=NC1=CCC1=O; activation energy 2.17 ± 0.02 eV, ΔE = -2.36 ± 0.02 eV
4. O[C@]12C[C@]13CN=C32; activation energy 2.24 ± 0.02 eV, ΔE = +1.76 ± 0.02 eV  (ring closure (ring of 4))
5. C=NC1=C(O)C=C1; activation energy 2.51 ± 0.02 eV, ΔE = -0.47 ± 0.02 eV


**[BH3-]N(C#[NH+])CC(F)F**
1. BN(C=N)CC(F)F; activation energy 0.79 ± 0.02 eV, ΔE = -1.83 ± 0.03 eV  ([1,3] hydrogen shift)
2. C=C(F)F.[BH3-]N=C=[NH2+]; activation energy 2.88 ± 0.02 eV, ΔE = +0.84 ± 0.02 eV
3. BN=C=N.CC(F)F; activation energy 3.25 ± 0.02 eV, ΔE = -1.01 ± 0.02 eV
4. F.[BH3-]N(C#[NH+])/C=C\F; activation energy 3.28 ± 0.02 eV, ΔE = +1.20 ± 0.02 eV  (loss of hydrogen fluoride)
5. F.[NH+]#CN1[BH2-]C(F)C1; activation energy 3.84 ± 0.02 eV, ΔE = +0.43 ± 0.02 eV  (loss of hydrogen fluoride)


**F[C@H]1CC[C@@H]1Br.N#CC=C1SS1**
1. N#C[C@H](C(=S)SBr)[C@H]1CC[C@@H]1F; activation energy 2.09 ± 0.04 eV, ΔE = -1.23 ± 0.04 eV


**C/C=C/C(C)(C)CCNC**
1. CC[C@H]1C[C@]1(C)CCNC; activation energy 3.63 ± 0.09 eV, ΔE = +0.26 ± 0.03 eV
2. CC1CNCCC(C)(C)C1; activation energy 4.03 ± 0.03 eV, ΔE = -0.76 ± 0.03 eV
3. C/C=C/C(C)(C)C.C=NC; activation energy 4.67 ± 0.03 eV, ΔE = +0.71 ± 0.03 eV